Calculated relative energies of isomers, kJ/mol (gas phase, no zero-point energy; best shapes found; machine-learned potential, ±2 kJ/mol)

| isomer | energy |
|---|---|
| COCC(=N)C(C)=O | 0 |
| COC(C)OCC#N | 14 |
| COC(C)(C#N)OC | 23 |
| C=C(OC)C(=N)CO | 35 |
| COC1(C)OCC1=N | 81 |